Computed reactions, easiest found (gas phase, electronic energies; relative to separate molecules; products apart, ions in contact; closed-shell steps only; from a machine-learned potential)

# O=S(=O)(Cl)CC1CC1.c1cc[nH]c1

| product | barrier (kJ/mol) | reaction energy (kJ/mol) |
|---|---|---|
| Cl.O=S(=O)(CC1CC1)C1C=CC=N1 | 167 ± 4 | 50 ± 4 |
| O=S(O)(Cl)(CC1CC1)n1cccc1 | 225 ± 4 | 172 ± 4 |
| O=S(Cl)(=CC1CC1)OC1CC=CN1 | 230 ± 4 | 198 ± 4 |
| O=S(=O)(Cl)C[C@H]1C[C@@H]1[C@H]1C=CCN1 | 288 ± 4 | 11 ± 4 |
| O=S(=O)(Cl)CC1(C2C=CCN2)CC1 | 296 ± 4 | 11 ± 4 |
| O=S(=[OH+])(CC1CC1)C1C=CN=C1.[Cl-] | 307 ± 4 | 190 ± 4 |

# O=S(=O)(Cl)CS.c1cc[nH]c1

| product | barrier (kJ/mol) | reaction energy (kJ/mol) |
|---|---|---|
| O=S(=O)(Cl)CSC1C=CCN1 | 113 ± 3 | 6 ± 3 |
| O=S(=O)(Cl)[C@H](S)[C@@H]1C=CCN1 | 189 ± 3 | 12 ± 3 |
| C1=C[NH+]=CC1.O=S([O-])(Cl)=CS | 203 ± 3 | 153 ± 3 |
| O=S(O)(Cl)(CS)n1cccc1 | 218 ± 3 | 169 ± 3 |

# CS(=O)(=O)Cl.c1cc[nH]c1

| product | barrier (kJ/mol) | reaction energy (kJ/mol) |
|---|---|---|
| CS(=O)(O)(Cl)n1cccc1 | 226 ± 3 | 174 ± 3 |
| CS(=O)(O)=C1C=CC=[NH+]1.[Cl-] | 309 ± 3 | 94 ± 3 |

# O=S(=O)(Cl)CC1CO1.c1cc[nH]c1

| product | barrier (kJ/mol) | reaction energy (kJ/mol) |
|---|---|---|
| O=S(O)(Cl)(CC1CO1)n1cccc1 | 261 ± 4 | 174 ± 4 |
| O=S(=[OH+])(CC1CO1)C1C=CN=C1.[Cl-] | 306 ± 4 | 203 ± 4 |
| O=S(O)(CC1CO1)=C1C=C[NH+]=C1.[Cl-] | 335 ± 5 | 104 ± 4 |

# O=S(=O)(Cl)Cc1ccc(C(F)(F)F)cc1.c1cc[nH]c1

| product | barrier (kJ/mol) | reaction energy (kJ/mol) |
|---|---|---|
| O=S(O)(Cl)(Cc1ccc(C(F)(F)F)cc1)n1cccc1 | 226 ± 6 | 167 ± 6 |

# O=S(=O)(Cl)C[SiH3].[SiH4]

| product | barrier (kJ/mol) | reaction energy (kJ/mol) |
|---|---|---|
| O=[SH](Cl)(C[SiH3])O[SiH3] | 180 ± 2 | 65 ± 2 |
| O=[SH](=O)C[SiH3].[SiH3]Cl | 243 ± 2 | -104 ± 2 |

# COCCS(=O)(=O)Cl.[SiH4]

| product | barrier (kJ/mol) | reaction energy (kJ/mol) |
|---|---|---|
| COCC[SH](=O)(Cl)O[SiH3] | 188 ± 3 | 73 ± 3 |
| COCC[SH](=O)=O.[SiH3]Cl | 236 ± 3 | -111 ± 3 |
| COCCS(=O)(O)([SiH3])Cl | 314 ± 3 | 174 ± 3 |

# O=S(=O)(Cl)CCCl.[SiH4]

| product | barrier (kJ/mol) | reaction energy (kJ/mol) |
|---|---|---|
| O=[SH](Cl)(CCCl)O[SiH3] | 200 ± 2 | 19 ± 2 |
| O=[SH](=O)CCCl.[SiH3]Cl | 239 ± 2 | -107 ± 2 |
| O=S(O)([SiH3])(Cl)CCCl | 315 ± 2 | 171 ± 2 |
| O=S(O)CCCl.[SiH3]Cl | 334 ± 2 | -130 ± 2 |